Isomers by computed energy, kcal/mol (gas phase, no zero-point energy; best shapes found; ±0.7 kcal/mol)

| isomer | energy |
|---|---|
| CC1(C)CCCC1C(N)=O | 0.0 |
| CCC[C@H]1C(=O)NC[C@H]1C | 4.7 |
| C=C(C)C(CCC)C(N)=O | 15.7 |
| C=C(C)C(CCC)C(=N)O | 27.6 |
| C=C1C[C@](N)(O)[C@H]1CCC | 45.9 |
| CCC[C@H]1C(C)=C[C@@]1(N)O | 46.6 |

---

| isomer | energy |
|---|---|
| CC(C)=C(C=N)/C(O)=C/F | 0.0 |
| CC(C)=C1C(O)=C(F)C1N | 8.7 |
| CC(C)=C=C(O)/C(F)=C/N | 11.9 |
| CC(C)=CC(N)C(F)=C=O | 11.9 |
| CC(C)=C=C(O)/C(F)=C\N | 14.2 |

---

| isomer | energy |
|---|---|
| COC1(OC)C=CNC[SiH2]1 | 0.0 |
| C#CC(CN)(OC)[SiH2]OC | 2.6 |
| C=C1NC[SiH2]C1(OC)OC | 4.0 |
| C#CC(OC)(OC)[SiH2]CN | 36.1 |

---

| isomer | energy |
|---|---|
| CCC(=O)C(=S)CC | 0.0 |
| C/C=C(/O)C(=S)CC | 7.2 |
| CC[C@]1(S)C(=O)[C@@H]1C | 26.4 |